Easiest computed reactions found for COc1ccc(C=C=O)cc1, by partner (gas phase, electronic energies; relative to separate molecules)

barrier and reaction energy in eV
dimethylborane → COC1=CC(B(C)C)/C(=C\C=O)C=C1   0.62 ± 0.04   -0.38 ± 0.04
hydrogen fluoride → COc1ccc(CC(=O)F)cc1   1.37 ± 0.04   -1.25 ± 0.04
hydrogen sulfide → COc1ccc(CC(=O)S)cc1   1.47 ± 0.04   -1.25 ± 0.04
water → COc1ccc(C=C(O)O)cc1   1.55 ± 0.02   -0.56 ± 0.02
hydrogen chloride → COc1ccc(/C=C(/O)Cl)cc1   1.63 ± 0.04   -0.37 ± 0.04
hydroxylamine → COc1ccc(CC(=O)ON)cc1   1.66 ± 0.04   -1.61 ± 0.04